Loss of hydrogen fluoride, calculated (gas phase, no zero-point energy; products apart; closed-shell steps only; ±3 kJ/mol)

barrier, reaction energy in kJ/mol
C=C=CN1C[C@H](CF)[C@H]1C → C=C=CN1CC(=C)C1C.F: 277, 60
CCC1=C(C)C(F)C(C)=CC1 → CCc1ccc(C)cc1C.F: 194, -82
CC[C@]1(Br)CC[C@]1(C)F → CCC1(Br)CC=C1C.F: 263, 76
NOC(=O)C1(F)CNO[SiH2]1 → F.NOC(=O)C1=CNO[SiH2]1: 278, -21
CCC(F)(Br)/C=C\O → CCC(Br)=C=CO.F: 317, 126
FCC(Br)N=C=C=C=S → C=C(Br)N=C=C=C=S.F: 280, 38
C[C@H]1C[C@@](C)(F)[C@H]1Cl → CC1=C[C@H](C)[C@@H]1Cl.F: 267, 70